Lowest calculated barriers found (electronic energies, gas phase; reactants and products apart; closed-shell steps only)

product, barrier, reaction energy (kcal/mol)

BCS/C=C/N
[BH2-]=C[S+]1CC1N	54.0 ± 0.4	27.1 ± 0.4
NCC1[BH-]2C[S+]21	66.1 ± 0.5	-17.4 ± 0.4
BCSCC=N	66.3 ± 0.4	1.1 ± 0.4  ([1,3] hydrogen shift)
[BH2-]=C/[S+]=C\CN	76.0 ± 2.0	18.6 ± 0.4  ([1,4] hydrogen shift)

C#CC(=O)NS.CSC1(C)NN1
CC1(SCC=C=C(O)NS)NN1	61.7 ± 0.9	-2.4 ± 0.8  (addition)
C=C(CSC1(C)NN1)C(=O)NS	64.7 ± 2.2	-41.3 ± 0.8  (addition)
CSC1(CC=C=C(O)NS)NN1	67.9 ± 0.9	-2.1 ± 0.9  (addition)

C=C(C)C1C[NH+]1C(C)(C)C
C=C(C)C1C[NH+]1CC(C)C	60.6 ± 0.7	5.5 ± 0.7
C=C(C)/C(C)=[NH+]\C(C)(C)C	61.2 ± 0.8	-17.4 ± 0.7

CN(N)COCN
NCO.[CH2-][N+](C)=N	48.0 ± 0.5	28.5 ± 0.5
C=O.CN(N)CN	48.1 ± 0.5	17.2 ± 0.5  (loss of formaldehyde)
C=N.CN(N)CO	58.4 ± 0.5	17.0 ± 0.5
CN.CN(N)C=O	66.9 ± 0.5	-6.1 ± 0.5  (loss of methylamine)
C=NCOCN.N	80.6 ± 0.5	-7.3 ± 0.5  (loss of ammonia)

CCC(C)(C)CC#N
C=C(C)CC.C=C=N	72.8 ± 0.6	51.0 ± 0.6
C=C=N.CC=C(C)C	73.2 ± 0.6	50.0 ± 0.6
CCC(C)(C)C=C=N	93.8 ± 0.6	27.8 ± 0.6
CC1N[C]CC1(C)C	94.4 ± 0.6	38.9 ± 0.6
CCC1(C)C[C]NC1	95.6 ± 0.6	41.5 ± 0.6
CC1(C)CCC(=N)C1	96.0 ± 0.6	2.0 ± 0.6
[C-]#[N+]C(C)(CC)CC	99.5 ± 0.6	21.0 ± 0.6
[C-]#[N+]C(C)(C)CCC	101.7 ± 0.6	20.8 ± 0.6
CC.CC(C)=CC#N	102.1 ± 0.6	19.4 ± 0.6  (loss of ethane)
CCC1(C)CC(=N)C1	106.0 ± 0.7	22.6 ± 0.6

O=C1[C@H]2C[C@]1(O)CS2
CC1SCC(=O)C1=O	76.8 ± 0.6	-16.9 ± 0.6
CSC1CC(=O)C1=O	88.5 ± 0.6	2.0 ± 0.6
O[C@@]12CS[C][C@]1(O)C2	91.8 ± 0.6	49.7 ± 0.6

C[C@H](N)[C@@H]1C=CC[C@H]1C
CC1C=CCC1.CC=N	55.2 ± 0.7	20.1 ± 0.6
C/C=C1\C=CCC1C.N	70.0 ± 0.6	10.8 ± 0.6  (loss of ammonia)
C.C[C@@H]1CC=C[C@H]1C=N	86.0 ± 2.1	16.5 ± 0.6  (loss of methane)
C.CC1CC=C/C1=C/N	107.9 ± 0.7	12.6 ± 0.6  (loss of methane)
C=CC/C=C\CC(C)N	108.6 ± 0.7	21.1 ± 0.6

C=C(C)NNBr.N=CC(=O)F
C/C(CC(N)C(=O)F)=N\NBr	23.0 ± 0.8	-26.7 ± 0.8  (addition)

CCC(=O)/C(=C/Cl)CO
C=O.CCC(O)=C=CCl	53.8 ± 0.6	47.6 ± 0.6  (loss of formaldehyde)
C=C(C(=O)CC)C(O)Cl	74.0 ± 0.6	-2.1 ± 0.6  ([1,3] shift of a group)
C/C=C(O)/C(=C/Cl)CO	74.6 ± 0.6	11.2 ± 0.6  ([1,3] hydrogen shift)
CCC(=O)C1(CCl)CO1	79.6 ± 0.7	12.1 ± 0.6
CC/C(O)=C1/COC1Cl	88.8 ± 0.6	21.2 ± 0.6

C=C1OC(C)N=C1N
C=C1OC(C)NC1=N	58.6 ± 0.6	8.0 ± 0.6  ([1,3] hydrogen shift)
C=C/N=C(/N)C(C)=O	61.9 ± 0.6	12.4 ± 0.6
Cc1nc(N)c(C)o1	72.3 ± 0.6	-9.0 ± 0.6  ([1,5] hydrogen shift)

CP1CSNS1.S=C=C1SC1=S
CP(CSC([S-])=C=C=S)S[NH+]=S	34.3 ± 2.2	5.4 ± 2.2
S=C=C=C(S)SCP1CSNS1	49.4 ± 0.8	-23.7 ± 0.9
CP1SNSCC(=C=S)C(=S)S1	55.7 ± 2.2	-46.0 ± 0.9

C=CCO/C(C)=N/C
C=CCN(C)C(C)=O	38.1 ± 0.6	-17.9 ± 0.6  ([1,3] shift of a group)
C=C=C.CNC(C)=O	59.0 ± 0.6	10.8 ± 0.6
C/N=C1\CCCCO1	101.0 ± 0.6	-13.1 ± 0.6